Loss of ethylene, calculated barrier and reaction energy (electronic energies, gas phase; products apart; closed-shell steps only; ±0.6 kcal/mol)

(barrier, reaction energy; kcal/mol)
- CCC(=O)N=C(C)C → C=C.CC(C)N=C=O: 55, +20
- CCSC(=O)C(=O)Cl → C=C.O=C(Cl)C(O)=S: 55, +32
- C=CC1C=CCN1 → C=C.c1cc[nH]c1: 57, -4
- CCC1N=CCC1=O → C=C.O=C1C=NCC1: 57, +28
- C=N[C@H](CC)[C@](C)(CC)N=C → C=C.C=NC(C)(/C=N/C)CC: 58, +21
- CCC1N=CCC1=O → C=C.OC1=CN=CC1: 62, +38
- CCCC#C[SiH](C)CC → C=C.C=C=C[SiH](C)CC: 63, +34
- C/C=N/C(O)(F)CC → C=C.CC/N=C(/O)F: 64, +27
- C#C[Si](C)(CC)NC → C=C.C=C=[Si](C)NC: 64, +59
- CC/N=C(/CC)SC → C=C.CCC(=N)SC: 71, +20
- CCSC(=O)C(=O)Cl → C=C.O=C(S)C(=O)Cl: 74, +29
- C#C[Si](C)(CC)NC → C#C[SiH](C)NC.C=C: 88, +35